Computed reactions and their energies (gas phase, electronic energies; reactants and products apart; closed-shell steps only; from a machine-learned potential)

reaction, reaction energy (kcal/mol)
CCO.COC(=O)OCC1CC1>>CCOC(O)(OC)OCC1CC1  4.8 ± 0.5
CCO.COC(=O)OCC1CC1>>CCOC(=O)OCC1CC1.CO  0.1 ± 0.5
O=C(Cl)SCCC=S>>OC1(Cl)SC=CCS1  7.6 ± 0.6
O=C(Cl)SCCC=S>>C=CC=S.OC(=S)Cl  31.0 ± 0.6
O=C(Cl)SCCC=S>>O=C(Cl)C1CCSS1  -15.1 ± 0.6
O=C(Cl)SCCC=S>>O=C(Cl)SC/C=C/S  1.2 ± 0.6
O=C(Cl)SCCC=S>>S=CCCOC(=S)Cl  20.3 ± 0.6
O=C(Cl)SCCC=S>>ClC1OSC=CCS1  25.0 ± 0.6
O=C(Cl)SCCC=S>>S=CCCSCl.[C-]#[O+]  18.2 ± 0.6
C=C(C)C(=C)/C=N\CC>>C=C1C(/N=C\C)C1(C)C  18.2 ± 0.6
C=C(C)C(=C)/C=N\CC>>C=C(C)C1(C)C=NCC1  -17.9 ± 0.6
C=COC.COC(=O)OCc1ccc(F)cc1>>COC(=O)OC[C@]12C=C[C@](F)(C=C1)[C@@H](OC)C2  3.0 ± 1.2
COC(=O)OC.CS>>COC(O)(OC)SC  9.9 ± 0.6
COC(=O)OC.CS>>CO.COC(=O)SC  3.7 ± 0.6
COC(=O)OC.CS>>COC(O)(CS)OC  5.2 ± 0.6
COC(=O)OC.CS>>CO.COC(=O)CS  7.3 ± 0.6
COC(=O)OC.CS>>COC(S)(OC)OC  20.7 ± 0.6
CC/C(CS)=C(/C)NN>>C=C(CC)C(=C)NN.S  16.8 ± 0.6
CC/C(CS)=C(/C)NN>>C.C=C(CS)/C(C)=N/N  6.0 ± 0.6
CC[C@@]1(F)SC[C@@]1(C)Br>>Br.C=C1CSC1(F)CC  25.1 ± 0.7
CC[C@@]1(F)SC[C@@]1(C)Br>>C/C=C1\SCC1(C)Br.F  14.0 ± 0.7
CC[C@@]1(F)SC[C@@]1(C)Br>>Br.CCC1(F)SC=C1C  25.5 ± 0.6
CC[C@@]1(F)SC[C@@]1(C)Br>>C=C(C)Br.CCC(F)=S  24.0 ± 0.7
N/N=C1/CC=NC2(CC2)O1>>NN1C(=O)CC1N=C1CC1  14.3 ± 0.7
N/N=C1/CC=NC2(CC2)O1>>N/N=C1/CC=NC(=O)CC1  -23.8 ± 0.7
N/N=C1/CC=NC2(CC2)O1>>NNC(=O)C/C=N\C1=CC1  27.1 ± 0.7
N/N=C1/CC=NC2(CC2)O1>>NN=C=C/C=N\C1(O)CC1  31.3 ± 0.7